Computed reactions, easiest found (gas phase, electronic energies; products apart; closed-shell steps only)

From C/C(O)=C(/ON)SC(C)C
1. CC(C)/[S+]=C(\O[NH-])C(C)O; ΔE = 1.29 ± 0.03 eV   activation energy 2.20 ± 0.03 eV
2. C=CC.CC(O)C(=S)ON; ΔE = 0.64 ± 0.03 eV   activation energy 2.44 ± 0.03 eV
3. CC(C)C(C)(O)C(=S)ON; ΔE = -0.54 ± 0.03 eV   activation energy 3.06 ± 0.09 eV

From COC1C=C([SiH3])CS1
1. C=O.[SiH3]C1C=CSC1; ΔE = 0.62 ± 0.02 eV   activation energy 2.17 ± 0.02 eV
2. CO/C=C/C([SiH3])C=S; ΔE = 0.82 ± 0.02 eV   activation energy 2.56 ± 0.02 eV
3. CO.[SiH3]c1ccsc1; ΔE = -0.13 ± 0.02 eV   activation energy 2.68 ± 0.03 eV
4. CO[C@@H]1C=C[C@H]([SiH3])S1; ΔE = 0.04 ± 0.02 eV   activation energy 2.84 ± 0.03 eV
5. C=C([SiH3])/C=C(\S)OC; ΔE = 0.78 ± 0.02 eV   activation energy 2.88 ± 0.02 eV
6. C=C([SiH3])CC(=S)OC; ΔE = 0.16 ± 0.02 eV   activation energy 2.88 ± 0.02 eV

From C=CCC(C)N=C=C(C)N
1. C=CCC(/N=C/C)=C(\C)N; ΔE = -0.64 ± 0.03 eV   activation energy 1.13 ± 0.03 eV
2. C=CCC=C.CC(N)C#N; ΔE = -0.18 ± 0.03 eV   activation energy 1.62 ± 0.03 eV
3. C=C=C=NC(C)CC=C.N; ΔE = 1.22 ± 0.03 eV   activation energy 3.23 ± 0.03 eV

From C=C(CF)C(O)(Cl)CO
1. C=C(CF)C(=O)CO.Cl; ΔE = 0.36 ± 0.03 eV   activation energy 1.44 ± 0.03 eV
2. OC/C(O)=C(\CF)CCl; ΔE = 0.03 ± 0.03 eV   activation energy 1.67 ± 0.03 eV
3. C=C(CF)/C(O)=C/O.Cl; ΔE = 0.64 ± 0.03 eV   activation energy 1.82 ± 0.03 eV
4. CC(Cl)(CF)C(=O)CO; ΔE = -0.44 ± 0.03 eV   activation energy 2.68 ± 0.03 eV
5. C[C@@]1(CF)OC[C@@]1(O)Cl; ΔE = 0.29 ± 0.03 eV   activation energy 3.18 ± 0.03 eV
6. O[C@@]1(Cl)COC[C@H]1CF; ΔE = -0.26 ± 0.03 eV   activation energy 3.30 ± 0.03 eV

From COC(C)/C=C(\O)CP
1. C/C=C/C(=O)CP.CO; ΔE = 0.36 ± 0.03 eV   activation energy 1.09 ± 0.03 eV
2. C/C=C/C(O)CP.C=O; ΔE = 0.85 ± 0.03 eV   activation energy 2.33 ± 0.03 eV
3. C.CO/C=C/C(=O)CP; ΔE = 0.34 ± 0.03 eV   activation energy 2.61 ± 0.03 eV
4. COC(C)CC(=O)CP; ΔE = -0.33 ± 0.03 eV   activation energy 2.71 ± 0.03 eV
5. C=C(O)/C=C/C.COP; ΔE = 0.49 ± 0.03 eV   activation energy 3.52 ± 0.03 eV
6. COC(C)C=C=CP.O; ΔE = 1.38 ± 0.03 eV   activation energy 3.52 ± 0.03 eV

From CC1=CC(N)=CCO1
1. C=C/C(N)=C\C(C)=O; ΔE = -0.06 ± 0.02 eV   activation energy 0.82 ± 0.02 eV
2. CC1C=C(N)C=CO1; ΔE = 0.07 ± 0.02 eV   activation energy 2.17 ± 0.03 eV
3. C[C@@]12C[C@]1(N)C=CO2; ΔE = 0.70 ± 0.02 eV   activation energy 2.48 ± 0.03 eV
4. C=C1C=C(N)CCO1; ΔE = 0.02 ± 0.02 eV   activation energy 3.09 ± 0.02 eV

From C/C=N\C(O)(OC)C(C)=O
1. C=C/N=C(\OC)C(C)=O.O; ΔE = 0.63 ± 0.03 eV   activation energy 2.21 ± 0.03 eV

From O=C1ON=CCN1CBr
1. C=[N+]1CC=NOC1([O-])Br; ΔE = 1.74 ± 0.03 eV   activation energy 1.87 ± 0.03 eV
2. N=C1CN(CBr)C(=O)O1; ΔE = -1.90 ± 0.03 eV   activation energy 2.89 ± 0.03 eV
3. C=CN=O.O=C=NCBr; ΔE = 1.93 ± 0.03 eV   activation energy 3.03 ± 0.03 eV
4. C=CNOC(=O)/N=C/Br; ΔE = 1.12 ± 0.03 eV   activation energy 3.59 ± 0.03 eV
5. O=CO/N=C\C=N\CBr; ΔE = 1.04 ± 0.03 eV   activation energy 3.87 ± 0.03 eV